Calculated relative energies of isomers, kcal/mol (gas phase, electronic energies; best shapes found; ±0.6 kcal/mol)

| isomer | energy |
|---|---|
| C/C=C(/C)NCC#N | 0.0 |
| C/C=N/C1=C(C)NC1 | 24.0 |
| C[C@H]1N=C2CN[C@@]21C | 58.3 |

---

| isomer | energy |
|---|---|
| C=C/C(F)=C(/F)C=C=S | 0.0 |
| C/C=C(/F)C(F)=C=C=S | 7.4 |
| CC1C(=C=S)C(F)=C1F | 11.4 |
| CC1SC#CC(F)=C1F | 37.1 |